Computed reactions, easiest found (gas phase, no zero-point energy; reactants and products apart; closed-shell steps only; ±0.6 kcal/mol)

product, barrier, reaction energy (kcal/mol)

Reactions of CN1CCNC(Cl)O1
CN1CCN=CO1.Cl	15	9  (loss of hydrogen chloride)
C=NCCNC(O)Cl	58	-24
CN(O)CC/N=C/Cl	67	12

Reactions of C=CN(C)C.O=S(=O)(Cl)CC1CCC1
CN(C)CCOS(=O)(Cl)=CC1CCC1	70	36  (addition)